Retro-[4+2] cycloaddition, calculated (gas phase, electronic energies; products apart; closed-shell steps only; ±0.6 kcal/mol)

(reaction energy, barrier; kcal/mol)
CCC1N=C=C(O)ON1CS>>CC/C=N/CS.N#CC(=O)O  -79  3
NC1=CCOC(=O)S1>>C=CC(N)=S.O=C=O  -16  18
NSC1=CC(F)OC(=O)O1>>NSC(=O)/C=C/F.O=C=O  -16  30
NSC1=CC(F)OC(=O)O1>>NSC(=O)/C=C\F.O=C=O  -14  31
Cn1[nH]cn[nH]o1>>CN=O.N=CN=N  -4  31
CC1=NCN=C(N)O1>>C=NC(N)=O.CC#N  10  33
CCC1COC=C=C1N>>C#C/C(N)=C/CC.C=O  14  37
NC1(Br)CC=C=CS1>>C#CC=C.NC(=S)Br  5  38
OC1=C=C(Cl)CNN1>>C=N.N=C(O)C#CCl  2  38
SC1=C=CCN=C1Cl>>C=CC#CS.N#CCl  8  41
C=NC(C)OC1=CSCCO1>>C=C.C=NC(C)OC(=O)C=S  16  41
CC1=CCCOC1O>>C=C/C(C)=C\O.C=O  35  61